Calculated reaction path (electronic energies, gas phase; ±0.6 kcal/mol)

N#CC1([SiH2]N)CCNC1 → C=NCCC(=C=N)[SiH2]N

Reactant (Å):
N 1.726 -1.977 1.783
C 1.074 -1.316 1.089
C 0.238 -0.509 0.209
Si -0.276 -1.569 -1.278
N -1.242 -0.708 -2.382
C 0.977 0.790 -0.194
C 0.537 1.839 0.868
N -0.399 1.181 1.788
C -0.946 0.062 1.033
H 0.961 -1.999 -1.951
H -1.047 -2.710 -0.752
H -2.243 -0.663 -2.326
H -0.877 -0.191 -3.159
H 2.055 0.643 -0.221
H 0.655 1.105 -1.187
H 1.378 2.246 1.423
H 0.028 2.667 0.377
H 0.123 0.805 2.571
H -1.701 0.439 0.341
H -1.405 -0.673 1.690

Transition state (Å), 60 kcal/mol above it:
N 0.968 -0.975 2.323
C 0.954 -1.064 1.126
C 0.768 -0.649 -0.148
Si 0.078 -1.680 -1.484
N -1.315 -0.918 -2.166
C 1.089 0.835 -0.263
C 0.700 1.612 1.041
N -0.421 0.987 1.766
C -1.410 0.633 1.026
H 0.982 -1.826 -2.646
H -0.168 -3.017 -0.895
H -2.188 -0.936 -1.664
H -1.484 -1.047 -3.150
H 2.147 1.036 -0.435
H 0.547 1.233 -1.123
H 1.541 1.621 1.727
H 0.437 2.643 0.807
H 0.088 -0.015 2.422
H -1.492 0.948 -0.009
H -2.203 0.041 1.465

Product (Å), at +34 kcal/mol:
N 1.163 -1.572 2.219
C 0.900 -1.057 1.139
C 0.736 -0.535 -0.056
Si 0.340 -1.707 -1.425
N -1.182 -1.292 -2.103
C 0.850 0.964 -0.290
C 0.607 1.817 0.949
N -0.733 1.854 1.524
C -1.691 1.294 0.910
H 1.296 -1.575 -2.543
H 0.430 -3.067 -0.850
H -2.029 -1.411 -1.572
H -1.349 -1.461 -3.080
H 1.854 1.191 -0.655
H 0.167 1.249 -1.093
H 1.278 1.502 1.750
H 0.870 2.854 0.731
H 0.380 -1.703 2.851
H -1.589 0.756 -0.033
H -2.681 1.355 1.348

Changing bonds at start, saddle and product (Å; atoms numbered as listed): C3–C9 1.55, 2.79, 3.19; N8–H18 1.01, 1.30, 3.96; N1–H18 3.31, 1.31, 1.02


F/C(Cl)=C1\N=CC1F → F/C=C/N=C=C(F)Cl (ring opening)

Reactant (Å):
F -1.598 1.171 -1.992
C -1.093 1.091 -0.773
Cl -1.501 2.402 0.235
C -0.319 0.090 -0.384
N 0.152 -1.073 -1.087
C 0.903 -1.391 -0.075
C 0.455 -0.290 0.862
F 1.407 0.586 1.303
H 1.572 -2.238 0.000
H -0.150 -0.607 1.709

Transition state (Å), 38 kcal/mol above it:
F -1.328 1.330 -2.231
C -1.206 1.077 -0.926
Cl -1.732 2.363 0.064
C -0.688 -0.041 -0.468
N -0.224 -1.234 -0.772
C 0.893 -1.254 -0.025
C 0.726 -0.369 1.050
F 1.771 0.190 1.658
H 1.754 -1.868 -0.245
H -0.136 -0.454 1.695

Product (Å), at +11 kcal/mol:
F -1.525 1.458 -2.338
C -1.604 0.932 -1.113
Cl -2.683 1.735 -0.062
C -0.886 -0.100 -0.750
N -0.318 -1.147 -0.441
C 0.936 -1.160 0.211
C 1.270 -0.240 1.111
F 2.425 -0.320 1.774
H 1.562 -2.014 0.007
H 0.655 0.597 1.403

Bond lengths, start to saddle to product (Å; atoms in order): C4–C7 1.51, 2.10, 2.85